[1,5] hydrogen shift: 10 computed examples (electronic energies, gas phase; closed-shell steps only)

(reaction energy; kcal/mol)
CCCNC#C/N=C\O → CCCNC=C=NC=O: -7.2 ± 0.6
[BH3-]O[N+](=O)/C=C\CC(=O)O → [BH3-]O/[N+](O)=C/C=C/C(=O)O: -2.5 ± 0.7
CC1=NC(C)=NC1 → Cc1c[nH]c(C)n1: -11.7 ± 0.5
C=C=C(O)C(=O)SN → C=C/C(O)=C(/[O-])[S+]=N: 22.2 ± 2.1
N#C/N=C1/N=C=CN1 → N=C=NC1=NC=C=N1: 16.3 ± 2.1
CC=C=CC1=CC1 → CC#CC=C1CC1: -15.0 ± 0.3
O=C=C(Cl)N=C1NN1 → O=C/C(Cl)=N/C1=NN1: -3.3 ± 0.6
CNC(C)(N)C(=O)/C=C/O → CNC(C)(N)/C(O)=C\C=O: 1.8 ± 0.7
CC1CC=C(F)C1=S → CC1C=CC(F)=C1S: 5.5 ± 0.6
O=C1C=C(Cl)C1 → OC1=CC(Cl)=C1: 48.5 ± 0.4